Isomers by computed energy, kJ/mol (electronic energies, gas phase; best shapes found; ±4 kJ/mol)

Nc1ccc(C2CC(=O)NC2=O)cc1 < Nc1ccc(C2CC(=O)N=C2O)cc1 < CC(C(=O)N=C=O)c1ccc(N)cc1 < Nc1ccc(CCC(=O)N=C=O)cc1 < N=C1C=CC(C2CC(=O)NC2=O)=CC1
0, 66, 72, 75, 115